Calculated relative energies of isomers, kcal/mol (electronic energies, gas phase; best shapes found; ±0.6 kcal/mol)

BN(C)C1CCCO1 < B=NC(C)CCCO < BN1OCCCC1C < BN(O)C(C)CC=C < BNOCCCC=C < [BH3-][N+]1=C(C)CCCO1
0.0, 6.1, 26.4, 40.7, 47.6, 50.8

CC1C/C(=C/CN)C(=O)NO1 < C[C@@H]1C[C@]2(C[C@H]2N)C(=O)NO1 < CC1CC(/C=C/N)=C(O)NO1
0.0, 1.4, 11.4